Isomers, calculated energies in kJ/mol (gas phase, no zero-point energy; best shapes found; ±2 kJ/mol)

isomer,energy
CN/C(=N/S)C(F)Cl,0
NC/C(=N\S)C(F)Cl,15
C/N=C(/NS)C(F)Cl,27
F[C@H](Cl)[C@@]1(NS)CN1,78
[CH2-]/[NH+]=C(\NS)C(F)Cl,158

---

isomer,energy
ClC1C=CC=NC1,0
ClN1C=CC=CC1,118
C=C/C=C\C=N\Cl,135
Cl[N+]1=CCC=C[CH-]1,218